[R]CC(C)OC(C)=O (loss of ketene): computed barriers for 25 substituents R (electronic energies, gas phase; products apart; closed-shell steps only; lowest routes found)

R = silyl: CC(=O)OC(C)C[SiH3] → C=C=O.CC(O)C[SiH3]

| R | barrier (kJ/mol) | reaction energy (kJ/mol) |
|---|---|---|
| hydroxymethyl | 313 ± 2 | 165 ± 2 |
| 2-furyl | 319 ± 2 | 164 ± 2 |
| methoxy | 319 ± 2 | 159 ± 2 |
| trifluoromethoxy | 319 ± 4 | 161 ± 4 |
| fluoromethyl | 320 ± 3 | 169 ± 3 |
| propynyl | 321 ± 2 | 170 ± 2 |
| isopropenyl | 321 ± 2 | 172 ± 2 |
| 2-hydroxyethyl | 321 ± 2 | 172 ± 2 |
| ethyl | 322 ± 2 | 174 ± 2 |
| methyl | 322 ± 1 | 173 ± 1 |
| difluoromethyl | 322 ± 3 | 164 ± 3 |
| H | 323 ± 1 | 172 ± 1 |
| fluoro | 323 ± 2 | 162 ± 2 |
| cyanomethyl | 323 ± 3 | 170 ± 3 |
| silyl | 323 ± 2 | 172 ± 2 |
| trimethylsilyl | 324 ± 3 | 170 ± 3 |
| vinyl | 325 ± 2 | 165 ± 2 |
| aminomethyl | 326 ± 3 | 172 ± 3 |
| trifluoromethyl | 326 ± 3 | 164 ± 3 |
| methylthio | 328 ± 3 | 164 ± 3 |
| carboxy | 331 ± 2 | 158 ± 2 |
| methoxycarbonyl | 331 ± 2 | 158 ± 2 |
| methoxymethyl | 332 ± 2 | 163 ± 2 |
| cyclobutyl | 332 ± 2 | 174 ± 2 |
| dihydroxyboryl | 339 ± 3 | 178 ± 3 |